Calculated reaction energies (gas phase, no zero-point energy; reactants and products apart; closed-shell steps only; machine-learned potential, ±0.03 eV)

reaction, reaction energy (eV)
C=C(P)[C@@](N)(Cl)C(=O)[C@@H](C)Br -> C=C(P)C(=N)C(=O)C(C)Br.Cl | 0.47
C=C(P)[C@@](N)(Cl)C(=O)[C@@H](C)Br -> C[C@@H](Br)[C@@]1(O)CC(=P)[C@@]1(N)Cl | 0.24
C=C(P)[C@@](N)(Cl)C(=O)[C@@H](C)Br -> Br.C=CC(=O)C(N)(Cl)C(=C)P | 0.77
C=C(P)[C@@](N)(Cl)C(=O)[C@@H](C)Br -> C/C(P)=C(/N)Cl.CC(Br)=C=O | 1.30
C=C(P)[C@@](N)(Cl)C(=O)[C@@H](C)Br -> C=C1P[C@](O)([C@@H](C)Br)[C@]1(N)Cl | 0.28
C=C(P)[C@@](N)(Cl)C(=O)[C@@H](C)Br -> C=C(P)C(N)(Cl)C=O.C=CBr | 1.44
N=C=C=CCl.c1nnns1 -> N#C/C(=C/Cl)C1NN=NS1 | -1.71
N=C=C=CCl.c1nnns1 -> N#C/C(=C/Cl)N1N=CSN1 | -0.89
N=C=C=CCl.c1nnns1 -> N#C/C(=C/Cl)N1CSN=N1 | -1.37
N=C=C=CCl.c1nnns1 -> N=C(C#CCl)N1CSN=N1 | -0.31
C[C@@H]1OC[C@]1(C)N -> C/C=C(/C)N.C=O | 0.37
C[C@@H]1OC[C@]1(C)N -> C=CC(C)(N)CO | -0.28
C[C@@H]1OC[C@]1(C)N -> C=C(C)N.CC=O | 0.04
C[C@@H]1OC[C@]1(C)N -> C=C1COC1C.N | 0.90
C[C@@H]1OC[C@]1(C)N -> C[C@@H]1O[CH-][C@]1(C)[NH3+] | 3.25
C[C@@H]1OC[C@]1(C)N -> C[C@@H]1N[C@@]1(C)CO | 0.04
O=C/C=N/CO.S=C[C@@]12C[C@@H]1S2 -> O=C[C@@H](/N=C/O)SC[C@@]12C[C@@H]1S2 | -1.16